Easiest reactions found, calculated (electronic energies, gas phase; reactants and products apart; closed-shell steps only)

{"reactant": "N#CC#CC(N)Cl", "reactions_kj_mol": [{"product": "Cl.N#CC#CC=N", "reaction_energy": 61, "barrier": 127, "error": 2, "type": "loss of hydrogen chloride"}, {"product": "N#CC1=[C-]C(Cl)[NH2+]1", "reaction_energy": 235, "barrier": 258, "error": 2, "type": "ring closure (ring of 4)"}, {"product": "C#CC#N.N=CCl", "reaction_energy": 82, "barrier": 291, "error": 2}]}

{"reactant": "C[C@H](N)CC(=S)[Si@@H](N)O", "reactions_kj_mol": [{"product": "C=C(S)[SiH](N)O.CC=N", "reaction_energy": 83, "barrier": 134, "error": 3}, {"product": "C=C(S)[SiH](N)O.C=CN", "reaction_energy": 96, "barrier": 136, "error": 3}, {"product": "CC(N)C/C(S)=[Si](/N)O", "reaction_energy": 99, "barrier": 258, "error": 9, "type": "[1,3] hydrogen shift"}, {"product": "C[C@H](N)/C=C(\\S)[Si@@H](N)O", "reaction_energy": -3, "barrier": 275, "error": 3, "type": "[1,3] hydrogen shift"}]}

{"reactant": "C[C@H]1NC[C@](C)(N)N1", "reactions_kj_mol": [{"product": "CC(=N)CNC(C)N", "reaction_energy": 34, "barrier": 229, "error": 2}, {"product": "CC1=NC(C)NC1.N", "reaction_energy": 29, "barrier": 233, "error": 2, "type": "loss of ammonia"}, {"product": "C/C=N/CC(C)(N)N", "reaction_energy": 24, "barrier": 258, "error": 2}, {"product": "C/C=N/C(C)(N)CN", "reaction_energy": 25, "barrier": 266, "error": 2}, {"product": "CNC(C)NC(C)=N", "reaction_energy": 6, "barrier": 319, "error": 2}]}

{"reactant": "CC1=C=NC=C(C)C1O", "reactions_kj_mol": [{"product": "CC#C/N=C\\C(C)=C\\O", "reaction_energy": -32, "barrier": 107, "error": 3, "type": "ring opening"}, {"product": "[C-]#[N+]/C=C(C)\\C(O)=C\\C", "reaction_energy": -97, "barrier": 180, "error": 3}, {"product": "CC1=C(O)C(C)C=N[C]1", "reaction_energy": 29, "barrier": 188, "error": 3, "type": "[1,6] hydrogen shift"}, {"product": "CC#CN/C=C(/C)C=O", "reaction_energy": -49, "barrier": 189, "error": 3}]}

{"reactant": "O[C@H]1OC[C@@H]2C[C@@H]21", "reactions_kj_mol": [{"product": "O=C[C@H]1C[C@H]1CO", "reaction_energy": 27, "barrier": 194, "error": 1}, {"product": "C=C1CCOC1O", "reaction_energy": -10, "barrier": 311, "error": 9}, {"product": "C1CO[C@@H]2O[C@@H]2C1", "reaction_energy": 31, "barrier": 322, "error": 1}, {"product": "O=COCC1CC1", "reaction_energy": -11, "barrier": 361, "error": 1}, {"product": "O[C@@H]1[C@@H]2CO[C@H]1C2", "reaction_energy": 53, "barrier": 377, "error": 2}, {"product": "OC1CC=COC1", "reaction_energy": -15, "barrier": 384, "error": 1}, {"product": "O/C=C1/CC1CO", "reaction_energy": 108, "barrier": 449, "error": 1}]}

{"reactant": "C=NOC1CS1.ClC1=CCC=C1", "reactions_kj_mol": [{"product": "ClC1=C[C@H]2C[C@@H]1N(O[C@@H]1CS1)C2", "reaction_energy": -59, "barrier": 74, "error": 4, "type": "[4+2] cycloaddition"}, {"product": "ClC1=CC=C[C@H]1CNO[C@H]1CS1", "reaction_energy": -57, "barrier": 125, "error": 4, "type": "addition"}, {"product": "CN(O[C@H]1CS1)[C@H]1C=CC=C1Cl", "reaction_energy": -33, "barrier": 155, "error": 4, "type": "addition"}, {"product": "C=NO[C@H]1C[C@H]2C=C(Cl)[C@H](C2)S1", "reaction_energy": -156, "barrier": 188, "error": 4}, {"product": "C=NO[C@]1([C@@H]2CCC=C2Cl)CS1", "reaction_energy": -108, "barrier": 204, "error": 4, "type": "addition"}, {"product": "C=NO[C@]1([C@H]2CCC=C2Cl)CS1", "reaction_energy": -104, "barrier": 209, "error": 4, "type": "addition"}]}

{"reactant": "NO[C@H](F)[C@@H]1CS1", "reactions_kj_mol": [{"product": "NOC(F)/C=C\\S", "reaction_energy": 12, "barrier": 255, "error": 9}, {"product": "C=C(S)C(F)ON", "reaction_energy": 10, "barrier": 263, "error": 9}, {"product": "NO/C(F)=C\\CS", "reaction_energy": 29, "barrier": 295, "error": 9}]}

{"reactant": "C#C[C@H]1OO[C@H]1N=C", "reactions_kj_mol": [{"product": "C1=CC/N=C\\OOC=1", "reaction_energy": -41, "barrier": 105, "error": 2, "type": "[3,3] sigmatropic shift"}, {"product": "C#CC=O.C=NC=O", "reaction_energy": -247, "barrier": 115, "error": 9, "type": "retro-[2+2] cycloaddition"}, {"product": "O=CC1=CCN1C=O", "reaction_energy": -409, "barrier": 142, "error": 2}]}

{"reactant": "C/C=C(/C)C=N.FC1OC=C1Br", "reactions_kj_mol": [{"product": "C=C[C@](C)(C=N)[C@@]1(Br)CO[C@@H]1F", "reaction_energy": -119, "barrier": 154, "error": 4, "type": "addition"}]}

{"reactant": "C=CC(C)COC(C)C", "reactions_kj_mol": [{"product": "C=CC.C=CC(C)CO", "reaction_energy": 74, "barrier": 293, "error": 2, "type": "loss of propene"}, {"product": "C=C.C=CCOC(C)C", "reaction_energy": 117, "barrier": 349, "error": 9, "type": "loss of ethylene"}, {"product": "C=CC(CC)OC(C)C", "reaction_energy": -6, "barrier": 443, "error": 2}]}

{"reactant": "C[C@H]1C[C@]1(F)NN", "reactions_kj_mol": [{"product": "CC1C/C1=[NH+]\\[NH-].F", "reaction_energy": 174, "barrier": 182, "error": 2, "type": "loss of hydrogen fluoride"}, {"product": "CC1C/C1=N/N.F", "reaction_energy": 78, "barrier": 233, "error": 2, "type": "loss of hydrogen fluoride"}, {"product": "C=C(NN)C(C)F", "reaction_energy": -35, "barrier": 262, "error": 9}, {"product": "C/C=C(\\CF)NN", "reaction_energy": -16, "barrier": 262, "error": 9}, {"product": "CC(C)/C(F)=N/N", "reaction_energy": -93, "barrier": 271, "error": 9}]}

{"reactant": "C=C(N)C1=C(C)NC1", "reactions_kj_mol": [{"product": "C=C(N)C(=C)C(C)=N", "reaction_energy": -65, "barrier": 124, "error": 2, "type": "ring opening"}, {"product": "C=C1NC/C1=C(/C)N", "reaction_energy": -5, "barrier": 168, "error": 2, "type": "[1,5] hydrogen shift"}, {"product": "CC1=NC/C1=C(\\C)N", "reaction_energy": -32, "barrier": 320, "error": 2, "type": "[1,5] hydrogen shift"}, {"product": "CC1=[NH+][CH-]/C1=C(\\C)N", "reaction_energy": 141, "barrier": 323, "error": 3, "type": "[1,4] hydrogen shift"}]}